Easiest reactions found, calculated (gas phase, electronic energies; products apart; ±0.8 kcal/mol)

reactant: C=C(O)CC(=S)C(C)([SiH3])CO
product: CC([SiH3])(CO)C1(S)CC(=O)C1
barrier: 43 kcal/mol
reaction energy: +3 kcal/mol

reactant: C=C(O)CC(=S)C(C)([SiH3])CO
product: C=C(S)C(C)([SiH3])CO.C=C=O
barrier: 45 kcal/mol
reaction energy: +25 kcal/mol

reactant: C=C(O)CC(=S)C(C)([SiH3])CO
product: CC(=O)CC(=S)C(C)([SiH3])CO
barrier: 60 kcal/mol
reaction energy: -11 kcal/mol

reactant: C=C(O)CC(=S)C(C)([SiH3])CO
product: C=C(O)/C=C(/S)C(C)([SiH3])CO
barrier: 61 kcal/mol
reaction energy: +10 kcal/mol

reactant: C=C(O)CC(=S)C(C)([SiH3])CO
product: C=C=CC(=S)C(C)([SiH3])CO.O
barrier: 79 kcal/mol
reaction energy: +28 kcal/mol

reactant: C=C(O)CC(=S)C(C)([SiH3])CO
product: C[C@@]1([SiH3])COC[C@H](O)CC1=S
barrier: 80 kcal/mol
reaction energy: -3 kcal/mol

reactant: C=C(O)CC(=S)C(C)([SiH3])CO
product: C[C@@]1([SiH3])COC[C@@H](O)CC1=S
barrier: 81 kcal/mol
reaction energy: -3 kcal/mol

reactant: C=C(O)CC(=S)C(C)([SiH3])CO
product: C=C(CC(=S)C(C)CO)O[SiH3]
barrier: 84 kcal/mol
reaction energy: -19 kcal/mol

reactant: C=C(O)CC(=S)C(C)([SiH3])CO
product: C=C=O.CC(=S)C(C)([SiH3])CO
barrier: 90 kcal/mol
reaction energy: +17 kcal/mol

reactant: C=C(O)CC(=S)C(C)([SiH3])CO
product: C=C(O)CC(=S)C(C)[SiH3].C=O
barrier: 91 kcal/mol
reaction energy: +20 kcal/mol

reactant: CC(O)(CS)OC1=CC1
product: CC(=O)CS.O=C1CC1
barrier: 26 kcal/mol
reaction energy: -12 kcal/mol

reactant: CC(O)(CS)OC1=CC1
product: CC(=O)CS.OC1=CC1
barrier: 44 kcal/mol
reaction energy: +10 kcal/mol